Lowest calculated barriers found (gas phase, no zero-point energy; relative to separate molecules; from a machine-learned potential)

C#CCC1CS1.CCO

| product | barrier (kcal/mol) | reaction energy (kcal/mol) | kind |
|---|---|---|---|
| C=C(CC1CS1)OCC | 46.5 ± 0.6 | -35.7 ± 0.6 | addition |
| CCO/C=C/CC1CS1 | 49.2 ± 0.7 | -31.3 ± 0.6 | addition |
| C=C(C[C@@H]1CS1)[C@@H](C)O | 69.7 ± 2.1 | -38.9 ± 0.6 | addition |
| C=C(C[C@@H]1CS1)[C@H](C)O | 73.0 ± 2.1 | -39.0 ± 0.6 | addition |